Computed reactions and barriers (electronic energies, gas phase; reactants and products apart; from a machine-learned potential)

[NH2+]=C1C=C[C:3]2(C=C1)[CH:1](Cl)[CH2:2]2>>[NH2+]=C1C=C[C:3](=[CH:2][CH2:1]Cl)C=C1
broken C1–C3, C2–H4; formed C1–H4
Ea = 133 ± 3 kJ/mol, ΔE = -44 ± 3 kJ/mol

[NH2+]=[C:3]1C=C[C:2]2(C=C1)C[CH:1]2Cl>>N[C:3]12C=C[C+:2](C=C1)C[CH:1]2Cl
broken C1–C2; formed C1–C3
Ea = 331 ± 3 kJ/mol, ΔE = +304 ± 3 kJ/mol

ClC1CC12C=CC(=[NH2+:2])[CH:1]=C2>>Cl[C@@H]1C[C@]12C=CC(=[NH:2])[CH2:1][CH+]2
broken N2–H3; formed C1–H3
Ea = 365 ± 3 kJ/mol, ΔE = +217 ± 3 kJ/mol


C[C@@H]1CS[C@H:2](C=[CH2:1])[N:3]1[OH:4]>>CC(CS/[CH:2]=C\[CH3:1])[N:3]=[O:4]
broken C2–N3, O4–H5; formed C1–H5
Ea = 208 ± 3 kJ/mol, ΔE = +72 ± 3 kJ/mol

C=C[C@@H:1]1SC[C@H](C)[N:2]1[OH:3]>>C=C[C:1]1=[N:2]C(C)CS1.[OH2:3]
broken C1–H4, N2–O3; formed O3–H4
Ea = 263 ± 3 kJ/mol, ΔE = -147 ± 3 kJ/mol

C=C[C@H]1SC[C@@H:1]([CH3:2])[N:3]1O>>C=CC(SC[CH:1]=[CH2:2])[NH:3]O
broken C1–N3, C2–H4; formed N3–H4
Ea = 315 ± 3 kJ/mol, ΔE = +85 ± 3 kJ/mol

C=C[C@H]1SC[C@@H:1](C)[N:2]1[OH:3]>>C=CC1SC[C:1](C)=[N:2]1.[OH2:3]
broken C1–H4, N2–O3; formed O3–H4
Ea = 330 ± 3 kJ/mol, ΔE = -123 ± 3 kJ/mol

C=C[C@@H:1]1SC[C@H](C)[N:2]1[OH:3]>>C=C/[CH:1]=[S+]/CC(C)[NH:2][O-:3]
broken C1–N2, O3–H4; formed N2–H4
Ea = 397 ± 9 kJ/mol, ΔE = +183 ± 9 kJ/mol


C[C:1]1([BH:2]N)CC1.C[C@]1(F)[O:3][C@@H:4]1S>>C[C@](F)([O:3][BH:2]N)[C@@H:4](S)[C:1]1(C)CC1
broken C1–B2, O3–C4; formed C1–C4, B2–O3
Ea = 154 ± 4 kJ/mol, ΔE = -256 ± 4 kJ/mol


CC1=C[C:2]([O:1]C)([OH:3])CO1>>CC1=C[C:2](=[O:3])CO1.C[OH:1]
broken O1–C2, O3–H4; formed O1–H4
Ea = 162 ± 2 kJ/mol, ΔE = +9 ± 2 kJ/mol

C[C:4]1=C[C:3](O)([O:2][CH3:1])CO1>>C[CH:4]1C=[C:3](O)CO1.[CH2:1]=[O:2]
broken C1–H5, O2–C3; formed C4–H5
Ea = 219 ± 2 kJ/mol, ΔE = +90 ± 2 kJ/mol

CO[C:1]1([OH:2])C=C(C)O[CH2:3]1>>CO[C:1](/C=C(/C)O[CH3:3])=[O:2]
broken C1–C3, O2–H4; formed C3–H4
Ea = 313 ± 2 kJ/mol, ΔE = -24 ± 2 kJ/mol